Computed activation energies (gas phase, electronic energies; relative to separate molecules; ±4 kJ/mol)

C[NH2:3].O=C1C=C[C:2](=[O:1])C(Cl)=C1 → C[NH:3][C:2]1([OH:1])C=CC(=O)C=C1Cl (addition): broken N3–H4; formed O1–H4, C2–N3; barrier 112 kJ/mol

N[CH3:2].O=C1C=CC(=O)[CH:1]=C1Cl → O=C1C=CC([O-])=C(Cl)[CH2:1]1.[NH2+]=[CH2:2] (hydrogen transfer between molecules): broken C2–H3; formed C1–H3; barrier 135 kJ/mol

C[NH2:3].O=C1C=CC(=O)[C:2](Cl)=[CH:1]1 → C[NH:3][C:2]1(Cl)C(=O)C=CC(=O)[CH2:1]1 (addition): broken N3–H4; formed C1–H4, C2–N3; barrier 166 kJ/mol

C[NH2:3].O=C1C=C(Cl)C(=[O:1])C=[CH:2]1 → C[NH:3][CH:2]1C=C([OH:1])C(Cl)=CC1=O (addition): broken N3–H4; formed O1–H4, C2–N3; barrier 230 kJ/mol

C[NH2:3].O=C1C=CC(=[O:1])C=[C:2]1Cl → C[NH:3][C:2]1(Cl)C=C([OH:1])C=CC1=O (addition): broken N3–H4; formed O1–H4, C2–N3; barrier 236 kJ/mol


C[NH2:3].O=CC1=CC(=O)C=C[C:2]1=[O:1] → C[NH:3][C:2]1([OH:1])C=CC(=O)C=C1C=O (addition): broken N3–H4; formed O1–H4, C2–N3; barrier 117 kJ/mol

C[NH2:3].O=C[C:2]1=[CH:1]C(=O)C=CC1=O → C[NH:3][C:2]1(C=O)C(=O)C=CC(=O)[CH2:1]1 (addition): broken N3–H4; formed C1–H4, C2–N3; barrier 147 kJ/mol

C[NH2:3].O=CC1=CC(=O)[CH:2]=CC1=[O:1] → C[NH:3][CH:2]1C=C([OH:1])C(C=O)=CC1=O (addition): broken N3–H4; formed O1–H4, C2–N3; barrier 238 kJ/mol


C[NH2:3].N#C[C:2]1=[CH:1]C(=O)C=CC1=O → C[NH:3][C@H:1]1C(=O)C=CC(=O)[C@@H:2]1C#N (addition): broken N3–H4; formed C1–N3, C2–H4; barrier 129 kJ/mol

C[NH2:3].N#C[C:2]1=[CH:1]C(=O)C=CC1=O → C[NH:3][C:2]1(C#N)C(=O)C=CC(=O)[CH2:1]1 (addition): broken N3–H4; formed C1–H4, C2–N3; barrier 156 kJ/mol

C[NH2:3].N#C[C:2]1=CC(=[O:1])C=CC1=O → C[NH:3][C:2]1(C#N)C=C([OH:1])C=CC1=O (addition): broken N3–H4; formed O1–H4, C2–N3; barrier 241 kJ/mol


C[BH2:3].O=C1C(F)=CC(=O)[CH:2]=[CH:1]1 → C[BH:3][CH:1]1C(=O)C(F)=CC(=O)[CH2:2]1 (addition): broken B3–H4; formed C1–B3, C2–H4; barrier -9 kJ/mol

C[BH2:3].O=C1C=CC(=O)[C:2](F)=[CH:1]1 → C[BH:3][C:2]1(F)C(=O)C=CC(=O)[CH2:1]1 (addition): broken B3–H4; formed C1–H4, C2–B3; barrier 16 kJ/mol


CS(=O)[C:2]1=[CH:1]C(=O)C=CC1=O.C[BH2:3] → CS(=O)[C:2]1([BH:3]C)C(=O)C=CC(=O)[CH2:1]1 (addition): broken B3–H4; formed C1–H4, C2–B3; barrier 1 kJ/mol

CS(=O)[C:2]1=[CH:1]C(=O)C=CC1=O.[CH3:3][BH2:4] → CS(=O)[C:2]1([BH2:4])C(=O)C=CC(=O)[CH:1]1[CH3:3] (two become one): broken C3–B4; formed C1–C3, C2–B4; barrier 61 kJ/mol


O=C1C=CC(=O)[C:2](CO)=[CH:1]1.O[N+](=[O:3])[O-:4] → O=C1C=CC(=O)[C@:2]2(CO)[C@H:1]1[O:3]N(O)[O:4]2 ([3+2] cycloaddition): formed C1–O3, C2–O4; barrier 134 kJ/mol

O=C1C(CO)=CC(=O)[CH:2]=[CH:1]1.O[N+](=[O:3])[O-:4] → O=C1C(CO)=CC(=O)[C@@H:2]2[C@H:1]1[O:4]N(O)[O:3]2 ([3+2] cycloaddition): formed C1–O4, C2–O3; barrier 141 kJ/mol

O=C1C=CC(=O)C(C[OH:1])=C1.O=[N+:3]([O-])[OH:2] → O=C1C=CC(=O)C(C[O:1][N+:3](=O)[O-])=C1.[OH2:2] (exchange): broken O1–H4, O2–N3; formed O1–N3, H4–O2; barrier 177 kJ/mol

O=C1C=C[C:1](=[O:2])C=C1CO.O[N+](=[O:3])[O-:4] → O=C1C=C[C:1]2(C=C1CO)[O:2][O:4]N(O)[O:3]2 ([3+2] cycloaddition): formed C1–O3, O2–O4; barrier 252 kJ/mol

O=C1C=C[C:2](=[O:1])C(CO)=C1.O=[N+:3](O)[O-:4] → O=C1C=C[C:2]2(C(CO)=C1)[O:1][O:4]2.O=[N:3]O (exchange): broken N3–O4; formed O1–O4, C2–O4; barrier 316 kJ/mol


CC(C)[C:2]1=[CH:1]C(=O)C=CC1=O.C[N+](=[CH2:3])[O-:4] → CC(C)[C@@:2]12C(=O)C=CC(=O)[C@@H:1]1[CH2:3]N(C)[O:4]2 ([3+2] cycloaddition): formed C1–C3, C2–O4; barrier 48 kJ/mol


C[N+](=[CH2:2])[O-:3].NC(=O)C1=CC(=O)C=[CH:1]C1=O → CN([CH2:2][C:1]1=CC(=O)C=C(C(N)=O)C1=O)[OH:3] (addition): broken C1–H4; formed C1–C2, H4–O3; barrier 145 kJ/mol